Calculated barriers (electronic energies, gas phase; relative to separate molecules)

reactant: Cc1[nH]c(=O)[nH]c1C
product: Cc1nc(O)[nH]c1C
barrier: 53.1 ± 0.6 kcal/mol

reactant: Cc1[nH]c(=O)[nH]c1C
product: CC(=N)C(C)N=C=O
barrier: 64.5 ± 0.6 kcal/mol

reactant: Cc1[nH]c(=O)[nH]c1C
product: CC(=N)/C(C)=N\C=O
barrier: 74.9 ± 0.6 kcal/mol

reactant: Cc1[nH]c(=O)[nH]c1C
product: C/C(N)=C(\C)N=C=O
barrier: 86.7 ± 0.6 kcal/mol

reactant: Cc1[nH]c(=O)[nH]c1C
product: C=C1NC(=O)NC1C
barrier: 92.0 ± 0.6 kcal/mol

reactant: Cc1[nH]c(=O)[nH]c1C
product: CC1=NC(=O)N=C1C.[H][H]
barrier: 106.7 ± 0.6 kcal/mol

reactant: Cc1[nH]c(=O)[nH]c1C
product: C=C1NC(=O)N=C1C.[H][H]
barrier: 109.3 ± 0.6 kcal/mol

* * *

reactant: NC#CC[C@@H](Cl)[C@](N)(S)CS
product: NC#CC[C@@H](Cl)[C@]([NH3+])([S-])CS
barrier: 32.4 ± 0.8 kcal/mol

reactant: NC#CC[C@@H](Cl)[C@](N)(S)CS
product: NC1=CC[C@@H](Cl)[C@@](N)(CS)S1
barrier: 54.0 ± 2.2 kcal/mol

reactant: NC#CC[C@@H](Cl)[C@](N)(S)CS
product: N/C=C1/C[C@@H](Cl)[C@@](N)(CS)S1
barrier: 55.0 ± 2.2 kcal/mol

reactant: NC#CC[C@@H](Cl)[C@](N)(S)CS
product: NC1=CC[C@@H](Cl)[C@](N)(S)CS1
barrier: 60.8 ± 2.2 kcal/mol

reactant: NC#CC[C@@H](Cl)[C@](N)(S)CS
product: Cl.NC#C/C=C/C(N)(S)CS
barrier: 64.9 ± 0.8 kcal/mol

reactant: NC#CC[C@@H](Cl)[C@](N)(S)CS
product: N/C=C1\C[C@@H](Cl)[C@](N)(S)[C@H]1S
barrier: 66.0 ± 2.2 kcal/mol

reactant: NC#CC[C@@H](Cl)[C@](N)(S)CS
product: NC#CC/C(Cl)=C(\N)CS.S
barrier: 75.5 ± 0.8 kcal/mol

reactant: NC#CC[C@@H](Cl)[C@](N)(S)CS
product: N=C=CC[C@@H](Cl)[C@](N)(S)CS
barrier: 76.5 ± 0.8 kcal/mol

* * *

reactant: C=CC(=N)SF.CCNC(=N)N
product: C=CC#N.CCNC(N)=[NH2+].F[S-]
barrier: 30.8 ± 0.8 kcal/mol

reactant: C=CC(=N)SF.CCNC(=N)N
product: CCNC(=N)NC(C)C(=N)SF
barrier: 36.7 ± 0.8 kcal/mol

reactant: C=CC(=N)SF.CCNC(=N)N
product: CCN/C(N)=N\CCC(=N)SF
barrier: 39.8 ± 0.8 kcal/mol

* * *

reactant: N.O=C(O)CS
product: NC(O)(O)CS
barrier: 34.5 ± 0.4 kcal/mol

reactant: N.O=C(O)CS
product: NC(=O)CS.O
barrier: 38.6 ± 0.4 kcal/mol

* * *

reactant: O=C(O)Cc1ccco1.S
product: OC(O)(S)Cc1ccco1
barrier: 40.4 ± 0.7 kcal/mol

reactant: O=C(O)Cc1ccco1.S
product: O.O=C(S)Cc1ccco1
barrier: 44.6 ± 0.7 kcal/mol

reactant: O=C(O)Cc1ccco1.S
product: O=C(O)CC1(S)CC=CO1
barrier: 48.4 ± 0.7 kcal/mol

reactant: O=C(O)Cc1ccco1.S
product: O=C(O)CC1=CC(S)CO1
barrier: 49.2 ± 2.1 kcal/mol

reactant: O=C(O)Cc1ccco1.S
product: O=C(O)CC1=CCC(S)O1
barrier: 51.2 ± 0.7 kcal/mol

* * *

reactant: CN.COCC(=O)O
product: CNC(O)(O)COC
barrier: 31.5 ± 0.6 kcal/mol

* * *

reactant: CC(=O)N/C=C/CO
product: C/C(O)=N\C=C\CO
barrier: 45.2 ± 0.6 kcal/mol

reactant: CC(=O)N/C=C/CO
product: C=C(O)N/C=C/CO
barrier: 69.8 ± 0.6 kcal/mol

reactant: CC(=O)N/C=C/CO
product: C=CNC(C)=O.C=O
barrier: 73.3 ± 2.1 kcal/mol

reactant: CC(=O)N/C=C/CO
product: C=C/C=N/C(C)=O.O
barrier: 74.4 ± 0.6 kcal/mol

reactant: CC(=O)N/C=C/CO
product: CC(=O)/N=C/CCO
barrier: 74.5 ± 0.6 kcal/mol

reactant: CC(=O)N/C=C/CO
product: C#CCO.CC(=N)O
barrier: 74.9 ± 0.6 kcal/mol

reactant: CC(=O)N/C=C/CO
product: C=C=CNC(C)=O.O
barrier: 78.7 ± 0.6 kcal/mol

reactant: CC(=O)N/C=C/CO
product: CC(=O)/N=C\CCO
barrier: 80.8 ± 0.6 kcal/mol

reactant: CC(=O)N/C=C/CO
product: C=C=O.N=CCCO
barrier: 83.9 ± 0.6 kcal/mol

reactant: CC(=O)N/C=C/CO
product: C.O=C=N/C=C/CO
barrier: 87.2 ± 0.6 kcal/mol

reactant: CC(=O)N/C=C/CO
product: C[C@@H]1N=C[C@H](CO)O1
barrier: 89.3 ± 0.6 kcal/mol

* * *

reactant: C=C1N=CC1(F)CS
product: C=C=N/C=C(/F)CS
barrier: 37.6 ± 0.6 kcal/mol

reactant: C=C1N=CC1(F)CS
product: C=C1[NH+]=CC1(F)C[S-]
barrier: 40.5 ± 0.6 kcal/mol

reactant: C=C1N=CC1(F)CS
product: CC1=N[C@@H]2SC[C@]12F
barrier: 46.0 ± 0.6 kcal/mol

reactant: C=C1N=CC1(F)CS
product: C=C1N=C/C1=C\S.F
barrier: 64.2 ± 0.6 kcal/mol

reactant: C=C1N=CC1(F)CS
product: FCC1=NC=C1CS
barrier: 88.3 ± 0.6 kcal/mol